Computed reactions, easiest found (gas phase, no zero-point energy; products apart)

CC(F)(S)CF
1. CC(=S)CF.F; Ea = 188 ± 2 kJ/mol; ΔE = 50 ± 2 kJ/mol  (loss of hydrogen fluoride)
2. C=C(S)CF.F; Ea = 246 ± 2 kJ/mol; ΔE = 67 ± 2 kJ/mol  (loss of hydrogen fluoride)
3. CC1(F)CS1.F; Ea = 249 ± 2 kJ/mol; ΔE = 43 ± 2 kJ/mol  (loss of hydrogen fluoride)
4. C/C(S)=C\F.F; Ea = 261 ± 2 kJ/mol; ΔE = 65 ± 2 kJ/mol  (loss of hydrogen fluoride)
5. CC(F)(F)CS; Ea = 264 ± 2 kJ/mol; ΔE = -41 ± 2 kJ/mol
6. C=C(F)CF.S; Ea = 305 ± 2 kJ/mol; ΔE = 101 ± 2 kJ/mol  (loss of hydrogen sulfide)
7. CC(F)=S.CF; Ea = 368 ± 2 kJ/mol; ΔE = 77 ± 2 kJ/mol  (loss of fluoromethane)
CS[C@@H]1O[C@@H]1C=O
1. C/[S+]=C/O/C=C/[O-]; Ea = 164 ± 2 kJ/mol; ΔE = 149 ± 2 kJ/mol  (ring opening)
2. CSC1OC=CO1; Ea = 169 ± 2 kJ/mol; ΔE = -27 ± 2 kJ/mol  ([1,3] shift of a group)
3. CSCC(=O)C=O; Ea = 192 ± 2 kJ/mol; ΔE = -99 ± 2 kJ/mol
4. CSO/C=C\C=O; Ea = 234 ± 9 kJ/mol; ΔE = -1 ± 2 kJ/mol
5. CSC1O/C1=C/O; Ea = 302 ± 2 kJ/mol; ΔE = 81 ± 2 kJ/mol  ([1,3] hydrogen shift)
6. CSC(O)C=C=O; Ea = 320 ± 9 kJ/mol; ΔE = -59 ± 2 kJ/mol